[R]C1=CC(=O)C=CC1=O with borohydride (hydrogen transfer between molecules): calculated barriers against R (gas phase, electronic energies; relative to the pair in contact; products in contact; lowest routes found; ±0.8 kcal/mol)

R = hydroxymethyl: O=C1C=CC(=O)C(CO)=C1.[BH4-] → B.O=C1C=C(CO)C([O-])=CC1

R,barrier / kcal/mol,reaction energy / kcal/mol
cyclopropyl,4.4,+0.9
chloro,6.2,+2.0
trifluoromethyl,6.7,+3.0
2-hydroxyethyl,7.0,-0.3
propynyl,7.0,+4.2
hydroxymethyl,8.3,+5.0
amino,17.6,+9.6